Easiest reactions found, calculated (gas phase, electronic energies; products apart; machine-learned potential)

Start: C=CC(C)C(=C)OCC
  C=C.C=CC(C)C(C)=O   barrier 206 ± 2 kJ/mol   ΔE = 30 ± 2 kJ/mol
  C#COCC.C/C=C/C   barrier 335 ± 2 kJ/mol   ΔE = 199 ± 2 kJ/mol
  C#CC(C)C=C.CCO   barrier 339 ± 2 kJ/mol   ΔE = 147 ± 2 kJ/mol
  C=C1O[C@@H](C)[C@H](C)[C@H]1C   barrier 375 ± 2 kJ/mol   ΔE = -99 ± 2 kJ/mol
  CCOC1=CCCC1C   barrier 441 ± 2 kJ/mol   ΔE = -76 ± 2 kJ/mol
  C=C1O[C@@H](C)CC[C@H]1C   barrier 447 ± 3 kJ/mol   ΔE = -87 ± 2 kJ/mol
Start: C=C(/C=N/C)C1(CC=O)CO1
  C=C1[C@@H](NC)OC=C[C@@]12CO2   barrier 129 ± 3 kJ/mol   ΔE = 3 ± 3 kJ/mol
  C/N=C/[C@@H]1CC(=O)C[C@]12CO2   barrier 284 ± 3 kJ/mol   ΔE = -76 ± 3 kJ/mol
  CN=C=C1COCCC12CO2   barrier 290 ± 3 kJ/mol   ΔE = 43 ± 3 kJ/mol
  C/N=C/[C@@]1(C)OC=C[C@]12CO2   barrier 306 ± 3 kJ/mol   ΔE = -7 ± 3 kJ/mol
  C/N=C/[C@@H]1COC=C[C@@]12CO2   barrier 319 ± 3 kJ/mol   ΔE = -8 ± 3 kJ/mol
Start: CC(C)NC#CC(C)(O)F
  CC(=O)C#CNC(C)C.F   barrier 151 ± 3 kJ/mol   ΔE = 17 ± 3 kJ/mol
  CC(O)=C=C=NC(C)C.F   barrier 199 ± 3 kJ/mol   ΔE = 43 ± 3 kJ/mol
  C=CC.CC(O)(F)C=C=N   barrier 204 ± 3 kJ/mol   ΔE = 33 ± 3 kJ/mol
  C#CNC(C)C.CC(=O)F   barrier 245 ± 3 kJ/mol   ΔE = 19 ± 3 kJ/mol
  CC(F)=C=C=NC(C)C.O   barrier 265 ± 3 kJ/mol   ΔE = 68 ± 3 kJ/mol
  C=C(F)C#CNC(C)C.O   barrier 318 ± 3 kJ/mol   ΔE = 86 ± 3 kJ/mol
  C.CC(C)NC#CC(=O)F   barrier 367 ± 3 kJ/mol   ΔE = 5 ± 3 kJ/mol
Start: C#CCOCCl
  C=C=C.O=CCl   barrier 195 ± 2 kJ/mol   ΔE = -7 ± 2 kJ/mol
  C=C=CCl.C=O   barrier 214 ± 2 kJ/mol   ΔE = 55 ± 2 kJ/mol
  C=C=COCCl   barrier 307 ± 2 kJ/mol   ΔE = 5 ± 2 kJ/mol